[R]C=COC(N)C=C: computed barriers against R (gas phase, electronic energies; lowest routes found; ±3 kJ/mol)

R = cyclobutyl: C=CC(N)O/C=C/C1CCC1 → C=C=CN.O=CCC1CCC1

barrier, kJ/mol
C=CC(N)O/C=C/C(F)(F)F → C=C=CN.O=CCC(F)(F)F: 199
C=CC(N)O/C=C/C=O → C=C=CN.O=CCC=O: 204
C=CC(N)O/C=C/C(F)F → C=C=CN.O=CCC(F)F: 209
C=CC(N)O/C=C/O → C=C=CN.O=CCO: 213
C=CC(N)O/C=C/C1CCC1 → C=C=CN.O=CCC1CCC1: 218